Loss of hydrogen bromide, calculated (gas phase, no zero-point energy; products apart; closed-shell steps only; machine-learned potential)

(barrier, reaction energy; kcal/mol)
N#CSN(N=O)C(O)Br>>Br.N#CSN(C=O)N=O  25 ± 1  6 ± 1
C=C(C)C(Br)(CC)OC>>Br.C=C(C)/C(=C\C)OC  29 ± 1  20 ± 1
NCC(O)(P)Br>>Br.NCC(=O)P  29 ± 1  12 ± 1
OC1=CCOC1Br>>Br.Oc1ccoc1  29 ± 1  8 ± 1
C=C(CO)/C(CBr)=C(\C)CC>>Br.C=C(CO)C(=C)/C(C)=C\C  37 ± 1  18 ± 1
C[C@@]1(Br)CC[C@@H]1O>>Br.CC1(C=O)CC1  43 ± 1  14 ± 1
C/C(C#CCN)=N\C1(Br)CC1>>Br.C=C(C#CCN)N=C1CC1  43 ± 1  28 ± 1
C=NO[C@@H](Br)[C@@H](C)F>>Br.C=NO/C=C(\C)F  45 ± 1  24 ± 1
C[C@@]1(F)O[C@H]1[C@H](Br)CN>>Br.C[C@@]1(F)O[C@H]1/C=C/N  56 ± 1  14 ± 1
CCN(C)OCC(C)Br>>Br.C=CCON(C)CC  62 ± 1  25 ± 1
C[C@@]1(F)O[C@H]1[C@H](Br)CN>>Br.CC1(F)O/C1=C/CN  65 ± 2  29 ± 1
CC[C@@H]1[C@H](Br)C[C@@H]1O>>Br.CCC1=CCC1O  70 ± 2  23 ± 1